Computed reactions, easiest found (electronic energies, gas phase; products apart, ions in contact)

CC(=C=O)C(O)CS

| product | reaction energy (eV) | barrier (eV) |
|---|---|---|
| C[C@H]1C(=O)SC[C@@H]1O | -1.32 ± 0.02 | 1.58 ± 0.03 |
| CC1=C(O)SCC1O | -0.59 ± 0.02 | 1.99 ± 0.03 |
| C[C@H]1SC[C@H]1O.[C-]#[O+] | -0.07 ± 0.02 | 2.28 ± 0.02 |
| CC#CO.O=CCS | 1.98 ± 0.02 | 2.33 ± 0.02 |
| CC=C=O.O=CCS | 0.72 ± 0.02 | 2.54 ± 0.02 |
| CC(=C=O)CC=O.S | 0.55 ± 0.02 | 2.73 ± 0.03 |
| CC#CO.O/C=C\S | 2.15 ± 0.02 | 2.82 ± 0.03 |
| CC(=C=O)C=O.CS | 0.35 ± 0.02 | 3.55 ± 0.02 |
| C=S.CC(=C=O)CO | 1.32 ± 0.02 | 3.67 ± 0.02 |

CC1(C)PCC1=C=O

| product | reaction energy (eV) | barrier (eV) |
|---|---|---|
| CC1(C)C2CP21.[C-]#[O+] | -0.04 ± 0.02 | 2.08 ± 0.03 |
| CC1(C)P2CC21C=O | -0.27 ± 0.02 | 2.74 ± 0.09 |

C[C@]1([SiH3])NC[C@H](CC(=O)Br)O1

| product | reaction energy (eV) | barrier (eV) |
|---|---|---|
| CC1([SiH3])OC2CC(=O)[NH+]1C2.[Br-] | 1.61 ± 0.04 | 1.72 ± 0.03 |
| C/C([SiH3])=N\CC(O)CC(=O)Br | 0.17 ± 0.03 | 2.22 ± 0.03 |
| C=C([SiH3])NCC(O)CC(=O)Br | 0.24 ± 0.03 | 2.23 ± 0.03 |
| C[C@@]1([SiH3])O[C@@H]2CN1[C@](O)(Br)C2 | 0.76 ± 0.03 | 2.60 ± 0.03 |
| C[C@]1([SiH3])NC[C@H](/C=C(\O)Br)O1 | 0.89 ± 0.03 | 3.57 ± 0.03 |
| C/N=C(/C)[SiH3].O=CCC(=O)Br | 1.16 ± 0.03 | 3.91 ± 0.03 |

NCC1OOCSN1N=C=O

| product | reaction energy (eV) | barrier (eV) |
|---|---|---|
| C=O.NC[N+]([S-])(C=O)N=C=O | -1.02 ± 0.03 | 1.56 ± 0.09 |
| N#CO.NCC1=NSCOO1 | 0.08 ± 0.03 | 1.85 ± 0.04 |
| C=O.N#CO.NCC(=O)N=S | -0.69 ± 0.09 | 3.67 ± 0.03 |